Calculated barriers (gas phase, no zero-point energy; machine-learned potential, ±0.5 kcal/mol)

product, barrier (kcal/mol)

# C=C(BN)CCN
C=C(C)BN.C=N	52
NBC1CCNC1	56